Computed reactions and their energies (electronic energies, gas phase; reactants and products apart; closed-shell steps only; from a machine-learned potential)

reaction, reaction energy (kcal/mol)
CCC(=C=O)[Si](C)(C)C>>C=C.C[Si](C)(C)C#CO,54.8 ± 0.6
CCC(=C=O)[Si](C)(C)C>>C=[Si](C)C.CCC=C=O,62.3 ± 0.6
CCC(=C=O)[Si](C)(C)C>>C[Si](C)(C)C1CCC1=O,4.3 ± 0.6
CCC(=C=O)[Si](C)(C)C>>C=C.C[Si](C)(C)C=C=O,25.0 ± 0.6
CCC(=C=O)[Si](C)(C)C>>CC1C(O)=C1[Si](C)(C)C,40.6 ± 0.6
Cc1cc(S)co1.NC1OC=C1O>>CC1=CC(=S)[C@@H]([C@H]2O[C@H](N)[C@@H]2O)O1,-34.9 ± 0.9
CC(=C=O)c1ccco1>>C=C=CC(=O)C(C)=C=O,21.0 ± 0.4
CC(=C=O)c1ccco1>>O=C=C1CC12C=CCO2,39.4 ± 0.4
O=C=C(CCO)Cc1ccccc1>>O=C1OCCC1Cc1ccccc1,-34.3 ± 0.5
O=C=C(CCO)Cc1ccccc1>>[C-]#[O+].c1ccc(CC2CCO2)cc1,7.6 ± 0.5